Isomers by computed energy, kcal/mol (gas phase, no zero-point energy; best shapes found; ±0.8 kcal/mol)

| isomer | energy |
|---|---|
| O=CC(C/C=C\CF)CC(=O)O | 0.0 |
| C=C[C@H](CF)O[C@@H]1CCC(=O)O1 | 2.8 |
| C=CC(CF)O/C=C/CC(=O)O | 16.4 |
| C=C[C@H](CF)O[C@@H]1C=C[C@H](O)O1 | 29.2 |